Loss of acetylene, calculated barrier (gas phase, no zero-point energy; closed-shell steps only; ±0.6 kcal/mol)

barrier in kcal/mol
C=CC(Cl)(Cl)/C=C\C → C#C.CCC=C(Cl)Cl: 74.7
C=CN(O)C(=O)OC → C#C.CO/C(O)=N/O: 85.1
C=CC1(N=O)C=CC1 → C#C.O=NC1=CCC1: 72.7
C=COC(=O)C#CSCF → C#C.O=C(O)C#CSCF: 63.2
CB(C)/C=C/O → C#C.CB(C)O: 76.6
C=CC(O)(CC)C(=C)C → C#C.CCC(O)=C(C)C: 69.7